Calculated reactions and barriers (electronic energies, gas phase; products apart; closed-shell steps only; from a machine-learned potential, ±0.7 kcal/mol)

reactant: Fc1c[cH:2]c(CO[SiH3:1])c[cH:3]1
product: FC1=C[CH:2]2C(=C[CH2:3]1)CO[SiH2:1]2
bonds: broken Si1–H4; formed Si1–C2, C3–H4
barrier: 64.5 kcal/mol
reaction energy: 9.5 kcal/mol

reactant: Fc1c[cH:3]c(CO[SiH3:1])c[cH:2]1
product: FC1=C[CH2:3]C2=C[CH:2]1[SiH2:1]OC2
bonds: broken Si1–H4; formed Si1–C2, C3–H4
barrier: 72.1 kcal/mol
reaction energy: 45.2 kcal/mol

reactant: Fc1ccc([CH2:1][O:2][SiH3:3])cc1
product: Fc1ccc([CH:1]=[O:2])cc1.[SiH4:3]
bonds: broken C1–H4, O2–Si3; formed Si3–H4
barrier: 73.9 kcal/mol
reaction energy: 37.0 kcal/mol

reactant: F[c:2]1ccc([CH2:1]O[SiH3])cc1
product: F[CH:2]1C=CC(=[CH:1]O[SiH3])C=C1
bonds: broken C1–H3; formed C2–H3
barrier: 96.5 kcal/mol
reaction energy: 23.4 kcal/mol

reactant: Fc1[cH:1]cc(CO[SiH3])c[cH:2]1
product: FC1=[C:2]=CC(CO[SiH3])=C[CH2:1]1
bonds: broken C2–H3; formed C1–H3
barrier: 107.3 kcal/mol
reaction energy: 74.8 kcal/mol